Addition, calculated (gas phase, electronic energies; relative to separate molecules; closed-shell steps only; machine-learned potential)

barrier, reaction energy in kcal/mol
CC(=O)O.CN(C)C1=CCC1 | CC(=O)OC1(N(C)C)CCC1 | 7.2 ± 0.8 | -16.7 ± 0.8
C=P.CC(=O)C1=CCC1 | CC(=O)C1(CP)C=CC1 | 20.6 ± 0.6 | -21.9 ± 0.6
C=CC(=C)C.SC1=CCC1 | C=C(C)CCC1CCC1=S | 25.8 ± 0.7 | -27.9 ± 0.7
C#N.C1=C(C2CCC2)CC1 | N=CC1CCC1=C1CCC1 | 33.9 ± 0.7 | -11.3 ± 0.7
Oc1ccccc1.SC1=CCC1 | OC1=CC=C[C@H]([C@H]2CCC2=S)C1 | 35.6 ± 0.8 | 1.0 ± 0.8
C=CN(C)C.O=C(O)C1=CCC1 | C[C@H]([C@@H]1CC=C1C(=O)O)N(C)C | 37.3 ± 0.8 | -19.3 ± 0.8
Clc1ccc(C2=CCC2)cc1.O=CO | O=COC1(c2ccc(Cl)cc2)CCC1 | 39.5 ± 1.0 | -15.4 ± 1.0
FC(F)(F)C1=CCC1.O=CO | OC(O)C1(C(F)(F)F)C=CC1 | 44.4 ± 0.8 | -2.1 ± 0.8
C=CC/C=N/C.c1nnns1 | C/N=C/C=C/CN1N=CSN1 | 46.9 ± 0.8 | 7.8 ± 0.8
C1=C(c2cccs2)CC1.Oc1ccccc1 | Oc1cccc(C2CC/C2=C2/CC=CS2)c1 | 48.8 ± 1.1 | -7.7 ± 1.1
N#CCC1=CCC1.[SiH4] | N#CC[C@H]1CC[C@@H]1[SiH3] | 48.9 ± 0.6 | -32.9 ± 0.6
O=C(O)CC1=CCC1.c1c[nH]cn1 | OC(O)(CC1=CCC1)C1C=NC=N1 | 49.4 ± 0.9 | 14.9 ± 0.9
C#CC1=CCC1.S | C#C[C@H]1CC[C@@H]1S | 50.4 ± 0.5 | -22.5 ± 0.5
C#N.Clc1ccc(C2=CCC2)cc1 | N#CC1C=C(Cl)C=CC1=C1CCC1 | 51.1 ± 0.9 | 3.2 ± 0.9
C1=CCC1.O=P(O)(O)O | OP(O)(O)(O)C1C=CC1 | 56.5 ± 0.6 | 19.6 ± 0.6